Easiest reactions found, calculated (gas phase, electronic energies; relative to separate molecules; products apart, ions in contact; closed-shell steps only)

Reactions of Cl/C=C1\CN1.[C-]#[N+]CC(C)=N
→ ClCC1=NC1.[C-]#[N+]CC(C)=N: barrier 136 ± 3 kJ/mol; energy change -20 ± 3 kJ/mol
→ [CH]N(CC(C)=N)C(Cl)C1=CN1: barrier 278 ± 3 kJ/mol; energy change +207 ± 3 kJ/mol  (addition)

Reactions of O=C1C=CCC(Br)C1
→ Br.O=C1C=CCC=C1: barrier 221 ± 2 kJ/mol; energy change +66 ± 2 kJ/mol  (loss of hydrogen bromide)
→ Br.O=C1C=CC=CC1: barrier 224 ± 2 kJ/mol; energy change +73 ± 2 kJ/mol  (loss of hydrogen bromide)
→ OC1=C=CCC(Br)C1: barrier 309 ± 2 kJ/mol; energy change +216 ± 2 kJ/mol  ([1,3] hydrogen shift)
→ C=CBr.C=CC=C=O: barrier 326 ± 2 kJ/mol; energy change +227 ± 2 kJ/mol  (retro-[4+2] cycloaddition)
→ OC1=CC=CC(Br)C1: barrier 362 ± 2 kJ/mol; energy change +37 ± 2 kJ/mol  ([1,5] hydrogen shift)
→ Br[C@@H]1CC2=C[C@@H](C1)O2: barrier 385 ± 2 kJ/mol; energy change +307 ± 2 kJ/mol  (ring closure (ring of 4))
→ C=CCC(=O)/C=C/Br: barrier 415 ± 2 kJ/mol; energy change +116 ± 2 kJ/mol

Reactions of C=NC(=C\N=C=CC)/C=N/C
→ C/C=C1\CN=C(/C=N/C)C=N1: barrier 71 ± 3 kJ/mol; energy change -139 ± 3 kJ/mol  (ring closure (ring of 6))
→ C#[N+][C-](/C=N\C=C\C)/C=N/C: barrier 151 ± 3 kJ/mol; energy change +67 ± 3 kJ/mol  ([1,6] hydrogen shift)
→ C=N/C=C(\CN=C=CC)N=C: barrier 315 ± 3 kJ/mol; energy change +17 ± 3 kJ/mol  ([1,5] hydrogen shift)

Reactions of C=C(C#N)C1CP(F)SN1
→ C=C(C#N)C1C=PSN1.F: barrier 261 ± 3 kJ/mol; energy change +165 ± 3 kJ/mol  (loss of hydrogen fluoride)
→ C=C=C=N.FP1CC=NS1: barrier 271 ± 3 kJ/mol; energy change +225 ± 3 kJ/mol
→ C=C1C2=NP(F)CC1NS2: barrier 275 ± 3 kJ/mol; energy change +177 ± 3 kJ/mol
→ C=C=C=N.FP1C=CNS1: barrier 306 ± 3 kJ/mol; energy change +242 ± 3 kJ/mol
→ C=CC#N.FP1CC=NS1: barrier 348 ± 3 kJ/mol; energy change +59 ± 3 kJ/mol

Reactions of O=C1C=CCC(C2CCC2)C1
→ OC1=CC(C2CCC2)CC=C1: barrier 296 ± 2 kJ/mol; energy change +53 ± 2 kJ/mol  ([1,3] hydrogen shift)
→ O[C@@]12C=CC[C@@H](C1)[C@H]1CC[C@H]12: barrier 348 ± 9 kJ/mol; energy change +1 ± 2 kJ/mol

Reactions of C[C@H](Br)[C@@H](C)NC#CCO
→ C[C@H]1N[C][C@H](CO)C[C@@H]1Br: barrier 259 ± 3 kJ/mol; energy change -26 ± 3 kJ/mol
→ C=C=C=N[C@H](C)[C@H](C)Br.O: barrier 266 ± 3 kJ/mol; energy change +55 ± 3 kJ/mol  (loss of water)
→ C=C=C(O)N[C@H](C)[C@H](C)Br: barrier 272 ± 3 kJ/mol; energy change -20 ± 3 kJ/mol  ([1,3] shift of a group)
→ C#CN[C@H](C)[C@H](C)Br.C=O: barrier 280 ± 3 kJ/mol; energy change +96 ± 3 kJ/mol  (loss of formaldehyde)
→ C[C@H](Br)[C@@H](C)N=C=CCO: barrier 314 ± 3 kJ/mol; energy change -53 ± 3 kJ/mol
→ C=CC(C)Br.NC#CCO: barrier 340 ± 3 kJ/mol; energy change +94 ± 3 kJ/mol
→ C[C@H](Br)[C@@H](C)N/C=C1\CO1: barrier 349 ± 3 kJ/mol; energy change +36 ± 3 kJ/mol
→ C.CC(Br)/C=N\C#CCO: barrier 445 ± 3 kJ/mol; energy change +78 ± 3 kJ/mol  (loss of methane)

Reactions of C=C(CO)C(=S)CCO
→ OCC1COCCC1=S: barrier 214 ± 3 kJ/mol; energy change -42 ± 3 kJ/mol
→ CC1(CO)OCCC1=S: barrier 219 ± 3 kJ/mol; energy change -54 ± 3 kJ/mol
→ CC1(CO)[C-]2CCO[S+]21: barrier 298 ± 3 kJ/mol; energy change +213 ± 3 kJ/mol
→ CC1(C(=S)CCO)CO1: barrier 299 ± 3 kJ/mol; energy change +34 ± 3 kJ/mol
→ C=C(CO)C1CCOS1: barrier 315 ± 3 kJ/mol; energy change +20 ± 3 kJ/mol
→ C=C(CO)C(C)=S.C=O: barrier 380 ± 3 kJ/mol; energy change +71 ± 3 kJ/mol  (loss of formaldehyde)

Reactions of [BH3-]O/C(C)=[NH+]\CBr
→ BO/C(C)=[NH+]\C.[Br-]: barrier 110 ± 2 kJ/mol; energy change -74 ± 2 kJ/mol  (loss of bromide)
→ [BH3-][OH+]C(=C)NCBr: barrier 303 ± 2 kJ/mol; energy change +133 ± 2 kJ/mol  ([1,3] hydrogen shift)
→ [BH3-][O+](CBr)C(C)=N: barrier 318 ± 2 kJ/mol; energy change +118 ± 2 kJ/mol  ([1,3] shift of a group)
→ [BH3-][OH+][C@@]1(C)N[C@@H]1Br: barrier 383 ± 2 kJ/mol; energy change +164 ± 2 kJ/mol
→ B.C.O=C=NCBr: barrier 413 ± 2 kJ/mol; energy change +166 ± 2 kJ/mol